Computed reactions, easiest found (gas phase, no zero-point energy; reactants and products apart; closed-shell steps only)

Reactant: C[C@]1(Br)[C@H](O)[C@H]1F
Product: C/C(=C/F)C(O)Br
Barrier: 147 ± 2 kJ/mol
Reaction energy: -67 ± 2 kJ/mol

Reactant: C[C@]1(Br)[C@H](O)[C@H]1F
Product: Br.C=C1[C@H](O)[C@H]1F
Barrier: 296 ± 2 kJ/mol
Reaction energy: +135 ± 2 kJ/mol

Reactant: C[C@]1(Br)[C@H](O)[C@H]1F
Product: Br.CC1=C(O)C1F
Barrier: 304 ± 2 kJ/mol
Reaction energy: +115 ± 2 kJ/mol

Reactant: C[C@]1(Br)[C@H](O)[C@H]1F
Product: CC1(Br)C=C1O.F
Barrier: 337 ± 2 kJ/mol
Reaction energy: +98 ± 2 kJ/mol

Reactant: C[C@]1(Br)[C@H](O)[C@H]1F
Product: CC1(Br)C=C1F.O
Barrier: 342 ± 2 kJ/mol
Reaction energy: +137 ± 2 kJ/mol

---

Reactant: C=C1C(=S)OC(=O)CC12CN2
Product: C=[NH+][C-]1CC(=O)OC(=S)C1=C
Barrier: 178 ± 3 kJ/mol
Reaction energy: +61 ± 3 kJ/mol

Reactant: C=C1C(=S)OC(=O)CC12CN2
Product: O=C1CC2(CN2)C(=C=S)CO1
Barrier: 243 ± 3 kJ/mol
Reaction energy: +45 ± 3 kJ/mol

Reactant: C=C1C(=S)OC(=O)CC12CN2
Product: C=C1C(=S)OC(=O)CC1C=N
Barrier: 244 ± 9 kJ/mol
Reaction energy: -60 ± 3 kJ/mol

Reactant: C=C1C(=S)OC(=O)CC12CN2
Product: C=C(C(O)=S)C1(C=C=O)CN1
Barrier: 267 ± 3 kJ/mol
Reaction energy: +83 ± 3 kJ/mol

Reactant: C=C1C(=S)OC(=O)CC12CN2
Product: CC1=C([S-])OC(=O)CC12C=[NH+]2
Barrier: 278 ± 9 kJ/mol
Reaction energy: +182 ± 9 kJ/mol

Reactant: C=C1C(=S)OC(=O)CC12CN2
Product: C=C1C(=S)OC(=O)C/C1=N\C
Barrier: 278 ± 3 kJ/mol
Reaction energy: -40 ± 3 kJ/mol

Reactant: C=C1C(=S)OC(=O)CC12CN2
Product: C=CC(=S)OC(=O)CC1=NC1
Barrier: 466 ± 3 kJ/mol
Reaction energy: +114 ± 3 kJ/mol

---

Reactant: CCC1(O)N=CN1
Product: CC/C(O)=N\C=N
Barrier: 53 ± 2 kJ/mol
Reaction energy: -79 ± 2 kJ/mol

---

Reactant: [BH3-][O+]1CC1CC(=O)O
Product: BOC(C)CC(=O)O
Barrier: 163 ± 2 kJ/mol
Reaction energy: -268 ± 2 kJ/mol

Reactant: [BH3-][O+]1CC1CC(=O)O
Product: BOCCCC(=O)O
Barrier: 165 ± 3 kJ/mol
Reaction energy: -256 ± 2 kJ/mol

---

Reactant: CCC1CC(C)=C=CS1
Product: C#CC(=C)C.CCC=S
Barrier: 171 ± 3 kJ/mol
Reaction energy: +95 ± 3 kJ/mol

Reactant: CCC1CC(C)=C=CS1
Product: C=CCC.CC#CC=S
Barrier: 179 ± 3 kJ/mol
Reaction energy: +96 ± 3 kJ/mol

Reactant: CCC1CC(C)=C=CS1
Product: C#C/C(C)=C\C(S)CC
Barrier: 241 ± 3 kJ/mol
Reaction energy: -9 ± 3 kJ/mol

---

Reactant: NOC1(O)C=C(C=O)SCC1
Product: NO.O=CC1=CC(=O)CCS1
Barrier: 196 ± 3 kJ/mol
Reaction energy: +44 ± 3 kJ/mol

Reactant: NOC1(O)C=C(C=O)SCC1
Product: N=O.O=CC1C=C(O)CCS1
Barrier: 227 ± 3 kJ/mol
Reaction energy: +148 ± 3 kJ/mol

Reactant: NOC1(O)C=C(C=O)SCC1
Product: NO[C@]12CCS[C@H](C=O)[C@H]1O2
Barrier: 327 ± 3 kJ/mol
Reaction energy: +83 ± 3 kJ/mol

---

Reactant: CNOC1CN1.[S+]#C[B-]1=C=N1
Product: CNOC1CN1/[S+]=C/[B-]1=C=N1
Barrier: 123 ± 9 kJ/mol
Reaction energy: -74 ± 9 kJ/mol

---

Reactant: CO[C@]1(F)[C@@H]2C=C[C@@]21C
Product: COC1(F)C=CC=C1C
Barrier: 94 ± 9 kJ/mol
Reaction energy: -183 ± 3 kJ/mol

Reactant: CO[C@]1(F)[C@@H]2C=C[C@@]21C
Product: C[C@@H]1C=C[C@]1(C)C(=O)F
Barrier: 230 ± 9 kJ/mol
Reaction energy: -219 ± 3 kJ/mol